Isomers, calculated energies in kcal/mol (gas phase, electronic energies; best shapes found)

O=CSC[SH]=O  0.0
C1OOSCS1  48.3 ± 0.4
O=[S+]CSC[O-]  48.8 ± 2.0